Calculated reactions, lowest barriers found (gas phase, no zero-point energy; reactants and products apart; closed-shell steps only; machine-learned potential)

reaction, barrier, reaction energy (kcal/mol)
O/N=C\[SiH3]>>C#N.O[SiH3]  28.5 ± 0.3  -48.8 ± 0.3
O/N=C\[SiH3]>>O=NC[SiH3]  67.6 ± 0.3  13.7 ± 0.3
CC(=O)CC1=CC(=O)OC1=O.Nc1ccccc1>>CC(=O)C[C@@]12C(=O)OC(=O)[C@@H]1[C@H]1C=C[C@@H]2C(N)=C1  25.9 ± 1.3  -3.4 ± 1.3
CC(=O)CC1=CC(=O)OC1=O.Nc1ccccc1>>CC(=O)CC1=C[C@@](O)([C@@H]2C=CC=CC2=N)OC1=O  33.8 ± 1.3  17.6 ± 1.3
BO.CC(C)C1=CC(=O)OC1=O>>CC(C)C1=CC(=O)OC1OBO  19.8 ± 0.8  -41.1 ± 0.8
BO.CC(C)C1=CC(=O)OC1=O>>BOC1(O)OC(=O)C=C1C(C)C  42.4 ± 0.8  -0.1 ± 0.8
BO.CC(C)C1=CC(=O)OC1=O>>BOC1(C(C)C)CC(=O)OC1=O  54.1 ± 0.8  -7.3 ± 0.8
BO.CC(C)C1=CC(=O)OC1=O>>CC(C)C1C=C(OBO)OC1=O  58.9 ± 0.9  -36.9 ± 0.8
BO.CC(C)C1=CC(=O)OC1=O>>BO[C@@H]1C(=O)OC(=O)[C@H]1C(C)C  60.4 ± 0.8  -5.7 ± 0.8
CN1C=C1CF.O=CP12=NC1C2>>CN1/C(=C\F)C1C(O)P12=NC1C2  16.4 ± 0.9  -50.3 ± 0.8
C[C@@]1(CO)CN2C[C@@H]2O1>>CC1=NCC(C)(CO)O1  55.8 ± 2.1  -35.7 ± 0.6
C[C@@]1(CO)CN2C[C@@H]2O1>>C[C@H]1N=C[C@@](C)(CO)O1  60.9 ± 0.6  -23.9 ± 0.6
C[C@@]1(CO)CN2C[C@@H]2O1>>C=C(CO)CN1CC1O  69.7 ± 0.6  13.8 ± 0.6
C[C@@]1(CO)CN2C[C@@H]2O1>>CC(O)(CO)CN1C=C1  83.1 ± 0.6  46.3 ± 0.6
C=C(C)C(S)C(=C)Br>>C=C(Br)C1SC1(C)C  47.7 ± 0.6  -8.3 ± 0.6
C=C(C)C(S)C(=C)Br>>Br.C=C=C(S)C(=C)C  66.6 ± 0.6  26.8 ± 0.6
C=C(C)C(S)C(=C)Br>>C#CC.C/C(Br)=C\S  68.6 ± 0.6  33.5 ± 0.6
C=C(C)C(S)C(=C)Br>>C=C1CC[C@@H](Br)[C@H]1S  68.7 ± 2.1  -17.9 ± 0.6
C=C(C)C(S)C(=C)Br>>C#CBr.CC(C)=CS  76.2 ± 0.6  43.1 ± 0.6